Loss of water: 10 computed examples (gas phase, electronic energies; products apart; closed-shell steps only; machine-learned potential)

barrier, reaction energy in kJ/mol
C[C@@]1(CP)C[C@@H]1O>>CC1(CP)C=C1.O  345 ± 2  157 ± 2
OC/C=C1/CC1Cl>>C=CC1=C(Cl)C1.O  311 ± 2  89 ± 2
C/C(O)=C(\O)C(C)O>>C/C=C(\O)C(C)=O.O  137 ± 1  -29 ± 1
CCC1(O)COC=NN1>>CCC1=COC=NN1.O  262 ± 3  76 ± 3
O[C@@]12C[C@@H]1OCCP2>>C1CP=C2CC2O1.O  260 ± 3  107 ± 2
CCC(=C=CO)C(O)O>>CCC(=C=CO)C=O.O  191 ± 2  23 ± 2
C=C(C)[C@@H]1OC[C@H]1O>>C=C(C)C1=CCO1.O  327 ± 1  50 ± 1
C=C[C@@H](Cl)C[C@H](C)CCO>>C=C[C@@H](C)C[C@H](Cl)C=C.O  300 ± 3  46 ± 3
O=C(NO)C(O)(O)O>>O.O=C(O)/C(O)=N/O  173 ± 3  22 ± 2
COC(F)C/C=C(/O)[SiH3]>>COC(F)CC=C=[SiH2].O  307 ± 3  162 ± 3